Reactions found by calculation (gas phase, no zero-point energy; reactants and products apart; ±0.5 kcal/mol)

[CH:5]#[N:6].[SiH2:1]([Cl:2])[CH:3]=[O:4] → [SiH2:1]1[CH:3]([Cl:2])[O:4][CH:5]=[N:6]1 (two become one): broken Si1-Cl2; formed Si1-N6, Cl2-C3, O4-C5; Ea = 22 kcal/mol; ΔE = -6 kcal/mol

O=[CH:2][SiH2:1]Cl.[CH:3]#[N:4] → Cl[SiH2:1][N:4]=[CH2:3].[O+]#[C-:2] (exchange): broken Si1-C2, C2-H5; formed Si1-N4, H5-C3; Ea = 24 kcal/mol; ΔE = -28 kcal/mol

Cl[SiH2:1][CH:2]=[O:3].[CH:4]#[N:5] → Cl[SiH:1]1[CH2:2][O:3][CH:4]=[N:5]1 (two become one): broken Si1-H6; formed Si1-N5, C2-H6, O3-C4; Ea = 30 kcal/mol; ΔE = -47 kcal/mol

O=C[SiH2:1]Cl.[CH:2]#[N:3] → O=C[SiH:1](Cl)[N:3]=[CH2:2] (addition): broken Si1-H4; formed Si1-N3, H4-C2; Ea = 46 kcal/mol; ΔE = -24 kcal/mol

Cl[SiH2:1]C=[O:2].[CH:3]#[N:4] → Cl/[SiH:1]=C/[O:2][CH:3]=[NH:4] (addition): broken Si1-H5; formed O2-C3, H5-N4; Ea = 48 kcal/mol; ΔE = 17 kcal/mol

Cl[SiH2][CH:1]=[O:2].[CH:3]#[N:4] → Cl[SiH2][CH:1]([OH:2])[N+:4]#[C-:3] (addition): broken C3-H5; formed C1-N4, O2-H5; Ea = 49 kcal/mol; ΔE = -2 kcal/mol